Calculated start, saddle point and product (electronic energies, gas phase; machine-learned potential, ±6 kJ/mol)

C=C(/N=C/N)C(=O)CCS → CC1(/N=C/N)SCCC1=O

Start (Å)
C -1.49 0.94 1.55
C -0.38 0.25 1.24
N 0.65 0.14 2.17
C 1.85 0.07 1.76
N 2.89 -0.00 2.63
C -0.31 -0.50 -0.06
O 0.55 -1.34 -0.25
C -1.36 -0.24 -1.12
C -0.92 -0.75 -2.48
S 0.49 0.17 -3.17
H -1.57 1.41 2.52
H -2.33 1.02 0.88
H 2.15 0.11 0.71
H 2.66 -0.21 3.59
H 3.78 -0.32 2.29
H -2.28 -0.75 -0.82
H -1.59 0.83 -1.17
H -0.57 -1.78 -2.40
H -1.74 -0.72 -3.19
H -0.20 1.24 -3.56

Saddle point (Å), 153 kJ/mol above the start
C -0.97 1.65 0.62
C -0.23 0.46 0.90
N 0.89 0.47 1.61
C 1.90 -0.28 1.26
N 2.87 -0.59 2.11
C -0.62 -0.82 0.21
O -0.03 -1.86 0.48
C -1.63 -0.74 -0.90
C -0.89 -0.38 -2.21
S 0.22 1.04 -2.12
H -0.60 2.52 1.16
H -2.05 1.57 0.62
H 2.04 -0.60 0.22
H 2.78 -0.33 3.08
H 3.67 -1.10 1.81
H -2.10 -1.71 -1.01
H -2.39 0.01 -0.69
H -0.27 -1.24 -2.46
H -1.62 -0.25 -3.01
H -0.65 1.75 -0.54

Product (Å), -71 kJ/mol from the start
C -0.62 1.86 1.21
C -0.33 0.62 0.39
N 0.72 -0.17 1.02
C 1.89 -0.17 0.54
N 2.92 -0.80 1.17
C -1.56 -0.31 0.32
O -2.37 -0.38 1.20
C -1.65 -1.08 -0.99
C -0.51 -0.63 -1.90
S -0.09 1.06 -1.37
H 0.21 2.56 1.13
H -0.74 1.57 2.25
H 2.15 0.34 -0.39
H 2.70 -1.40 1.94
H 3.76 -0.99 0.65
H -1.64 -2.15 -0.78
H -2.61 -0.83 -1.43
H 0.37 -1.27 -1.79
H -0.80 -0.60 -2.94
H -1.53 2.34 0.87

Changing bonds at start, saddle and product (Å; atoms numbered as listed): S10–H20 1.34, 1.95, 2.95; C1–H20 5.29, 1.20, 1.09; C2–S10 4.49, 3.11, 1.83